Computed reactant, transition state and product (electronic energies, gas phase; machine-learned potential, ±1.5 kcal/mol)

C=C(CC=C=NC)N=O → C[N+]1=C=CC/C(=N\[O-])C1 (ring closure (ring of 6))

Start (Å)
C 2.010 0.584 1.130
C 1.523 -0.301 0.255
C 1.372 -0.111 -1.218
C -0.042 0.252 -1.614
C -0.939 0.676 -0.752
N -1.730 1.136 0.056
C -2.627 0.263 0.811
N 1.088 -1.529 0.873
O 0.656 -2.352 0.090
H 2.042 0.325 2.179
H 2.371 1.553 0.818
H 1.646 -1.040 -1.720
H 2.067 0.663 -1.546
H -0.333 0.164 -2.651
H -2.421 0.399 1.870
H -3.651 0.577 0.624
H -2.507 -0.788 0.546

Saddle point (Å), 30.9 kcal/mol above the start
C 0.759 0.834 0.865
C 1.165 -0.357 0.225
C 1.216 -0.389 -1.250
C 0.073 0.468 -1.871
C -0.854 0.826 -1.006
N -0.894 0.895 0.265
C -1.908 0.190 1.053
N 1.019 -1.491 1.002
O 1.157 -2.573 0.412
H 0.671 0.792 1.943
H 1.101 1.778 0.460
H 1.214 -1.421 -1.599
H 2.121 0.103 -1.617
H 0.130 0.767 -2.903
H -1.396 -0.382 1.825
H -2.568 0.918 1.519
H -2.483 -0.487 0.427

Product (Å), +28.9 kcal/mol from the start
C 0.568 0.891 0.800
C 1.130 -0.334 0.244
C 1.240 -0.401 -1.219
C 0.100 0.410 -1.898
C -0.888 0.757 -1.086
N -0.850 0.764 0.213
C -1.882 0.169 1.056
N 1.041 -1.431 1.064
O 1.341 -2.521 0.530
H 0.501 0.885 1.883
H 0.976 1.819 0.408
H 1.308 -1.436 -1.549
H 2.134 0.134 -1.555
H 0.201 0.703 -2.929
H -1.450 -0.673 1.595
H -2.243 0.910 1.768
H -2.698 -0.173 0.429

Changing bonds at start, saddle and product (Å; atoms numbered as listed): C1-N6 3.93, 1.76, 1.54